Ring closure (ring of 4), calculated (gas phase, no zero-point energy; closed-shell steps only; ±0.03 eV)

barrier, reaction energy in eV
N=C1C=CCOC1=O>>O=C1OCC2C=C1N2  3.86  3.13
CC/C(C)=C(\Cl)C=O>>CCC1(C)OC=C1Cl  2.21  0.98
C=C(CCOC)N=C=N>>COCCC1=NC(=N)C1  1.65  0.30
C=NC(=S)C(C)(N)CO>>CC(N)(CO)C1=NCS1  0.91  -0.14
C=C=C(F)/C(O)=C/C>>C=C1C(F)=C(O)C1C  1.39  -0.33
C=C=C(S)C#CN>>C=C1C(N)=C=C1S  1.96  0.42
C=NC(=C)C(S)(Cl)SO>>OSC(S)(Cl)C1=NCC1  1.69  -0.04
NN/C=C\C(O)=C/F>>NN[C@@H]1C=C(O)[C@H]1F  2.23  0.30
C=C(/C=C/CC)PCC>>CCPC1=CC(CC)C1  1.93  0.39
C=C(N=C=O)C(C)(O)C1=CC1>>CC(O)(C1=CC1)C1=NC(=O)C1  1.90  0.73